Calculated reactions, lowest barriers found (gas phase, no zero-point energy; products apart; closed-shell steps only; from a machine-learned potential)

O=C=C(Br)OC=S

| product | barrier (kcal/mol) | reaction energy (kcal/mol) | kind |
|---|---|---|---|
| O=C1S[C@@H]2O[C@]12Br | 25.2 ± 0.6 | -8.1 ± 0.5 |  |
| O=C(Br)C(=O)C=S | 31.8 ± 2.1 | -27.0 ± 0.5 | [1,3] shift of a group |

COC[C@@H](C)[C@H](C)/C(C)=N/N

| product | barrier (kcal/mol) | reaction energy (kcal/mol) | kind |
|---|---|---|---|
| C.COC[C@@H](C)[C@H](C)C#[N+][NH-] | 85.4 ± 0.8 | 43.0 ± 0.8 | loss of methane |